Calculated barriers (gas phase, no zero-point energy; relative to separate molecules; closed-shell steps only)

C[C@H:1]1[O:2][C:3](=O)[C:4](=O)[C@H:5]1F → C/[CH:1]=[CH:5]\F.O=[C:3]=[O:2].[O+]#[C-:4] (fragmentation): broken C1–O2, C3–C4, C4–C5; Ea = 46.6 ± 0.6 kcal/mol

C[C@@H]1[C@H](F)[C:3](=O)[C:2](=O)[O:1]1 → C[C@@H]1[C@H](F)[C:3](=O)[O:1]1.[O+]#[C-:2] (loss of carbon monoxide): broken O1–C2, C2–C3; formed O1–C3; Ea = 61.4 ± 0.6 kcal/mol

C[C@@H:1]1[C@H](F)C(=O)[C:3](=O)[O:2]1 → C[C:1](C(F)C(=O)[CH:3]=O)=[O:2] (rearrangement): broken C1–H4, O2–C3; formed C3–H4; Ea = 75.0 ± 0.7 kcal/mol

C[C@H]1OC(=O)C(=[O:1])[C@H:2]1F → CC1OC(=O)C([OH:1])=[C:2]1F (rearrangement): broken C2–H3; formed O1–H3; Ea = 76.4 ± 0.6 kcal/mol

C[C@H:1]1[C@@H](F)C(=[O:4])[C:3](=O)[O:2]1 → C[C:1](C(F)C(=[C:3]=O)[OH:4])=[O:2] (rearrangement): broken C1–H5, O2–C3; formed O4–H5; Ea = 90.8 ± 2.1 kcal/mol

CC(C)[C:1]1([SH:2])[BH:3][O:4]1 → CC(C)[C:1]([BH:3][SH:2])=[O:4] (rearrangement): broken C1–S2, B3–O4; formed S2–B3; Ea = 23.2 ± 0.5 kcal/mol

C[CH:1](C)[C:2]1(S)[BH:3][O:4]1 → C[CH:1](C)[BH:3][C:2](S)=[O:4] (rearrangement): broken C1–C2, B3–O4; formed C1–B3; Ea = 58.7 ± 0.5 kcal/mol

CC(/C=[CH:2]/N)=[C:1](\C)Br → CC1=C[C@@H:2](N)[C@@:1]1(C)Br (ring closure (ring of 4)): formed C1–C2; Ea = 37.9 ± 0.6 kcal/mol

CC(/C=[CH:2]/N)=[C:1](\C)Br → C/C(=C/[C:2]N)[CH:1](C)Br ([1,4] hydrogen shift): broken C2–H3; formed C1–H3; Ea = 54.7 ± 0.6 kcal/mol

C/C(Br)=C(C)/[CH:1]=C/[NH2:2] → C/C(Br)=C(\C)[CH2:1]C=[NH:2] ([1,3] hydrogen shift): broken N2–H3; formed C1–H3; Ea = 65.8 ± 0.6 kcal/mol

CC(/C=C/[NH2:2])=[C:1](\C)Br → C/C(=C\C=[NH:2])[CH:1](C)Br ([1,5] hydrogen shift): broken N2–H3; formed C1–H3; Ea = 82.8 ± 0.6 kcal/mol

C=N[C:1](C1=C(F)C(=C)C1)([OH:2])[F:3] → C=N[C:1](C1=C(F)C(=C)C1)=[O:2].[FH:3] (loss of hydrogen fluoride): broken C1–F3, O2–H4; formed F3–H4; Ea = 37.7 ± 0.8 kcal/mol

C=C1CC([C:2](F)([N:1]=C)[OH:3])=C1F → C=C1CC([C:2](F)=[O:3])=C1F.C=[NH:1] (fragmentation): broken N1–C2, O3–H4; formed N1–H4; Ea = 40.7 ± 0.8 kcal/mol

C=NC(O)(F)C1=C(F)[C:1](=C)[CH2:2]1 → C=NC(O)(F)C(C(F)=[C:1]=C)=[CH2:2] (ring opening): broken C1–C2; Ea = 43.2 ± 0.8 kcal/mol

C=C1CC([C:3](O)(F)[N:2]=[CH2:1])=[C:4]1F → C=C1C/C(=[C:3](\O)F)[CH:4]1F.[CH:1]#[N:2] (loss of hydrogen cyanide): broken C1–H5, N2–C3; formed C4–H5; Ea = 50.3 ± 0.8 kcal/mol

C=N[C:1](F)([OH:2])[C:3]1=C(F)C(=C)C1 → C=C1C[CH:3]=C1F.C=N[C:1](F)=[O:2] (fragmentation): broken C1–C3, O2–H4; formed C3–H4; Ea = 74.2 ± 2.2 kcal/mol

P[CH2:4][CH2:3][S:2]C(Cl)=[CH2:1] → ClC([CH3:1])=[S:2].P[CH:4]=[CH2:3] (fragmentation): broken S2–C3, C4–H5; formed C1–H5; Ea = 43.9 ± 0.5 kcal/mol

Cl[C:2](SCC[PH2:3])=[CH2:1] → Cl[C:2]1([CH3:1])SCC[PH:3]1 (rearrangement): broken P3–H4; formed C1–H4, C2–P3; Ea = 45.2 ± 2.1 kcal/mol

PCCS[C:2](=[CH2:1])[Cl:3] → PCCS[C:2]#[CH:1].[ClH:3] (loss of hydrogen chloride): broken C1–H4, C2–Cl3; formed Cl3–H4; Ea = 56.6 ± 0.5 kcal/mol

C=C(Cl)[S:1][CH2:2][CH2:3][PH2:4] → C=C(Cl)[S:1][PH2:4].[CH2:2]=[CH2:3] (loss of ethylene): broken S1–C2, C3–P4; formed S1–P4; Ea = 71.8 ± 0.5 kcal/mol

C=C(Cl)S[CH2:1][CH2:2][PH2:3] → C=C(Cl)S[CH3:1].[CH2:2]=[PH:3] (fragmentation): broken C1–C2, P3–H4; formed C1–H4; Ea = 83.3 ± 2.1 kcal/mol

CCCN(CC)C(C=[NH:2])=[CH2:1] → CCCN(CC)C1=C[NH:2][CH2:1]1 (ring closure (ring of 4)): formed C1–N2; Ea = 53.2 ± 0.7 kcal/mol

CC[N:2](C(C=N)=[CH2:1])[CH2:3]CC → CC/[N:2]=C(/C=N)[CH2:1][CH2:3]CC ([1,3] shift of a group): broken N2–C3; formed C1–C3; Ea = 87.7 ± 2.1 kcal/mol

CCN(C[CH2:3]C)[C:2](C=N)=[CH2:1] → CCN1C[C@H:3](C)[CH2:1][C@H:2]1C=N (rearrangement): broken C3–H4; formed C1–C3, C2–H4; Ea = 102.7 ± 0.7 kcal/mol

CCCN(C[CH3:3])[C:2](C=N)=[CH2:1] → CCCN1C[CH2:3][CH2:1][CH:2]1C=N (rearrangement): broken C3–H4; formed C1–C3, C2–H4; Ea = 104.0 ± 0.7 kcal/mol

C1C[C:2](=[S:1])SN1.O[C@@H]1C[C@@H]1[OH:3] → O[C@@H]1C[C@@H]1[O:3][C@@:2]1([SH:1])CCNS1 (addition): broken O3–H4; formed S1–H4, C2–O3; Ea = 32.1 ± 0.8 kcal/mol

C1C[C:2](=[S:1])SN1.O[C@H]1C[C@H]1[OH:3] → O[C@H]1C[C@H]1[O:3][S:1][C@H:2]1CCNS1 (addition): broken O3–H4; formed S1–O3, C2–H4; Ea = 61.5 ± 0.8 kcal/mol

O[C@H]1C[C@H]1[OH:3].S=[C:1]1CCN[S:2]1 → O[C@H]1C[C@H]1[O:3][S:2]NCC[CH:1]=S (two become one): broken C1–S2, O3–H4; formed C1–H4, S2–O3; Ea = 77.5 ± 2.2 kcal/mol

N[C@@H]1[C@@H]2CO[N:1]12.O[C@]12C[S:2][C@H:3]1C2 → NC1C2CO[N+:1]12[CH:3]1CC1(O)C[S-:2] (two become one): broken S2–C3; formed N1–C3; Ea = 57.3 ± 0.8 kcal/mol